Computed barriers and reaction energies (gas phase, no zero-point energy; relative to separate molecules; products apart, ions in contact; closed-shell steps only; machine-learned potential)

CC(N)(CCO)/[C:1](=C/[NH2:3])[OH:2]>>C[C@@](N)(CCO)[C@H:1](C=[NH:3])[OH:2]
broken O2–H4, N3–H5; formed C1–H4, O2–H5
barrier 63.7 ± 0.7 kcal/mol, reaction energy 4.0 ± 0.7 kcal/mol

N/C=[C:3](\O)[C:2](N)(CCO)[CH3:1]>>N/C=[CH:3]\O.N[C:2](CCO)=[CH2:1]
broken C1–H4, C2–C3; formed C3–H4
barrier 87.5 ± 0.7 kcal/mol, reaction energy 24.1 ± 0.7 kcal/mol

CC(N)(C[CH2:1][OH:2])/[C:3](O)=[CH:4]/N>>C[C@@]1(N)C[CH2:1][C@H:4](N)[C:3]1(O)[OH:2]
broken C1–O2; formed C1–C4, O2–C3
barrier 92.2 ± 2.1 kcal/mol, reaction energy -20.5 ± 0.7 kcal/mol

CC/[C:3](F)=N/[CH3:4].OC/[N:1]=[CH:2]/[SiH3]>>CC[C@@:3](F)(N=[CH2:4])[C@@H:2]([SiH3])[NH:1]CO
broken C4–H5; formed N1–H5, C2–C3
barrier 30.8 ± 0.8 kcal/mol, reaction energy -16.4 ± 0.8 kcal/mol

CC/[C:3](F)=[N:4]/C.O[CH2:1]/N=[CH:2]/[SiH3]>>CC[C@@:3](F)([C@H:2]([SiH3])/N=[CH:1]\O)[NH:4]C
broken C1–H5; formed C2–C3, H5–N4
barrier 35.5 ± 0.8 kcal/mol, reaction energy -27.3 ± 0.8 kcal/mol

C=CN(CBr)/C(C=[O:1])=N/[CH3:2]>>C=CN(CBr)/C(=C/[OH:1])N=[CH2:2]
broken C2–H3; formed O1–H3
barrier 38.5 ± 0.7 kcal/mol, reaction energy 2.7 ± 0.7 kcal/mol

C/N=C(/N(CBr)[CH:2]=[CH2:1])[CH:3]=O>>C/N=C1/N(CBr)[CH2:2][CH2:1][C:3]1=O
broken C3–H4; formed C1–C3, C2–H4
barrier 54.0 ± 0.7 kcal/mol, reaction energy -27.7 ± 0.7 kcal/mol

C=CN(CBr)/[C:1](=N/[CH3:4])[CH:2]=[O:3]>>C=CN(CBr)[C:1]1(N=[CH2:4])[CH2:2][O:3]1
broken C4–H5; formed C1–O3, C2–H5
barrier 59.9 ± 0.8 kcal/mol, reaction energy 19.3 ± 0.7 kcal/mol

C/N=[C:3](\C=[O:4])[N:2](C=[CH2:1])CBr>>CN=[C:3]=C[O:4][CH2:1]/C=[N:2]/CBr
broken N2–C3; formed C1–O4
barrier 61.4 ± 0.7 kcal/mol, reaction energy 28.0 ± 0.7 kcal/mol

C=C(F)[C:1](N=C=NC)([CH3:2])[Br:3]>>C=C(F)[C:1](N=C=NC)=[CH2:2].[BrH:3]
broken C1–Br3, C2–H4; formed Br3–H4
barrier 33.4 ± 0.7 kcal/mol, reaction energy 17.1 ± 0.7 kcal/mol

C[C:2](Br)(C(F)=[CH2:1])[N:3]=C=[N:4]C>>C/[C:2](Br)=C(\F)[CH2:1][N:4](C)C#[N:3]
broken C2–N3; formed C1–N4
barrier 38.5 ± 0.7 kcal/mol, reaction energy -1.8 ± 0.7 kcal/mol

CN=[C:5]=N[C:3](C)([C:2](F)=[CH2:1])[Br:4]>>C/N=[C:5]1/N=[C:3](C)[C:2](F)([Br:4])[CH2:1]1
broken C3–Br4; formed C1–C5, C2–Br4
barrier 40.9 ± 0.7 kcal/mol, reaction energy -20.2 ± 0.7 kcal/mol

C=C(F)[C:1](Br)([CH3:2])[N:3]=C=[N:4]C>>C=C(F)[C:1](Br)=[CH2:2].C[NH:4]C#[N:3]
broken C1–N3, C2–H5; formed N4–H5
barrier 54.6 ± 0.7 kcal/mol, reaction energy 15.8 ± 0.7 kcal/mol

CN=C=NC(C)(Br)[C:2](=[CH2:1])[F:3]>>CN=C=NC(C)(Br)[C:2]#[CH:1].[FH:3]
broken C1–H4, C2–F3; formed F3–H4
barrier 74.8 ± 0.7 kcal/mol, reaction energy 30.3 ± 0.7 kcal/mol

CC(=O)C1=C2C(=N)C[CH:1]2[NH:2]1>>CC(=O)C(C1=[CH:1]CC1=N)=[NH:2]
broken C1–N2
barrier 21.3 ± 0.7 kcal/mol, reaction energy -32.7 ± 0.7 kcal/mol

CC(=O)C1=[C:1]2C(=N)C[CH:2]2N1>>CC(=O)C1=[C:1]=C([NH-])C[CH:2]=[NH+]1
broken C1–C2
barrier 37.4 ± 2.1 kcal/mol, reaction energy -11.5 ± 0.7 kcal/mol

CC(=O)C1=[C:1]2[C:2](=N)[CH2:3][CH:4]2N1>>C/C([O-])=C1/[NH+]=[CH:4][CH2:3][C:1]1=[C:2]=N
broken C1–C4, C2–C3; formed C1–C3
barrier 44.1 ± 0.7 kcal/mol, reaction energy -24.0 ± 0.7 kcal/mol

CC(=O)C1=[C:1]2C(C[C:2]2=[NH:3])N1>>CC(=O)C1=[CH:1]C(C[C:2]#[N:3])N1
broken C1–C2, N3–H4; formed C1–H4
barrier 65.8 ± 0.7 kcal/mol, reaction energy -39.3 ± 0.7 kcal/mol

CN[N:1](C)[CH2:2]/C(C)=C/[OH:3]>>CC(C=[O:3])=[CH2:2].CN[NH:1]C
broken N1–C2, O3–H4; formed N1–H4
barrier 63.8 ± 0.7 kcal/mol, reaction energy 10.4 ± 0.6 kcal/mol

C/C(=C\O)C[N:3](C)[NH:2][CH3:1]>>C/C(=C\O)C[NH:3]C.[CH2:1]=[NH:2]
broken C1–H4, N2–N3; formed N3–H4
barrier 66.7 ± 0.6 kcal/mol, reaction energy -0.9 ± 0.6 kcal/mol

CNN(C)C/[C:1](C)=C/[OH:2]>>CNN(C)C[CH:1](C)C=[O:2]
broken O2–H3; formed C1–H3
barrier 68.8 ± 0.6 kcal/mol, reaction energy -6.0 ± 0.6 kcal/mol

C/C(=C\O)[CH2:3][N:2](C)[NH:1]C>>CC(=C\O)/[CH:3]=[N:2]/C.C[NH2:1]
broken N1–N2, C3–H4; formed N1–H4
barrier 69.3 ± 0.7 kcal/mol, reaction energy -10.7 ± 0.6 kcal/mol

C/C(=C\O)C[N:2]([NH:1]C)[CH3:3]>>C/C(=C\O)C[N:2]=[CH2:3].C[NH2:1]
broken N1–N2, C3–H4; formed N1–H4
barrier 71.3 ± 0.6 kcal/mol, reaction energy -3.0 ± 0.6 kcal/mol

CC1(C)[C@H](F)NO[C@:1]1([NH2:2])[F:3]>>CC1(C)C(F)NO[C:1]1=[NH:2].[FH:3]
broken C1–F3, N2–H4; formed F3–H4
barrier 37.0 ± 0.7 kcal/mol, reaction energy 9.3 ± 0.7 kcal/mol

CC1(C)[C@@](N)(F)O[NH:3][C@H:1]1[F:2]>>CC1(C)C(N)(F)O[N:3]=[CH:1]1.[FH:2]
broken C1–F2, N3–H4; formed F2–H4
barrier 45.4 ± 0.7 kcal/mol, reaction energy 2.8 ± 0.7 kcal/mol

C[C:1]1(C)[C@H](F)[NH:2][O:3][C@:4]1(N)F>>C[C:1]1(C)C(F)[NH:2]1.N[C:4](F)=[O:3]
broken C1–C4, N2–O3; formed C1–N2
barrier 53.2 ± 2.1 kcal/mol, reaction energy -14.9 ± 0.7 kcal/mol

CC1(C)[C@H](F)N[O:1][C@@:2]1(F)[NH2:3]>>CC(C)(C(F)N[OH:1])[C:2](F)=[NH:3]
broken O1–C2, N3–H4; formed O1–H4
barrier 56.6 ± 0.7 kcal/mol, reaction energy 9.3 ± 0.7 kcal/mol

CC(CC[NH2:3])[CH2:1][Br:2]>>CC1CC[NH2+:3][CH2:1]1.[Br-:2]
broken C1–Br2; formed C1–N3
barrier 50.5 ± 0.6 kcal/mol, reaction energy -9.0 ± 0.6 kcal/mol

C[CH:1](CCN)[CH2:2][Br:3]>>C[C:1](CCN)=[CH2:2].[BrH:3]
broken C1–H4, C2–Br3; formed Br3–H4
barrier 54.5 ± 0.6 kcal/mol, reaction energy 18.9 ± 0.5 kcal/mol

NCC[CH:2]([CH3:1])[CH2:3][Br:4]>>NCC[CH:2]([CH2:3][CH3:1])[Br:4]
broken C1–C2, C3–Br4; formed C1–C3, C2–Br4
barrier 67.8 ± 0.5 kcal/mol, reaction energy -1.4 ± 0.5 kcal/mol

CC(CBr)[CH2:1][CH2:2][NH2:3]>>CC(CBr)[CH:1]=[CH2:2].[NH3:3]
broken C1–H4, C2–N3; formed N3–H4
barrier 70.8 ± 0.5 kcal/mol, reaction energy 14.6 ± 0.5 kcal/mol

CC(CBr)[CH2:1][CH2:2][NH2:3]>>CC(CBr)[CH3:1].[CH2:2]=[NH:3]
broken C1–C2, N3–H4; formed C1–H4
barrier 106.6 ± 0.5 kcal/mol, reaction energy 20.9 ± 0.5 kcal/mol